[R]CNC(=O)CCN: calculated barriers for 6 substituents R (electronic energies, gas phase; products apart; closed-shell steps only; lowest routes found; machine-learned potential, ±3 kJ/mol)

R = tert-butyl: CC(C)(C)CNC(=O)CCN → CC(C)(C)CN=C=O.CCN

| R | barrier (kJ/mol) | reaction energy (kJ/mol) |
|---|---|---|
| H | 371 | 86 |
| tert-butyl | 371 | 86 |
| isopropenyl | 367 | 85 |
| aminomethyl | 376 | 84 |
| acetamido | 383 | 101 |
| methylthio | 379 | 89 |